Easiest reactions found, calculated (electronic energies, gas phase; relative to separate molecules; products apart, ions in contact)

reaction, reaction energy, barrier (kcal/mol)
OC1(C#CF)S/C1=C\Br -> O=C(C#CF)/C(S)=C/Br | -22.4 ± 0.6 | 13.2 ± 0.6
OC1(C#CF)S/C1=C\Br -> O[C@@]1(C#CF)C(=S)[C@@H]1Br | 14.7 ± 0.6 | 26.2 ± 0.6
OC1(C#CF)S/C1=C\Br -> O=C(C#CF)C(=S)CBr | -18.6 ± 0.6 | 28.4 ± 0.6
N1NC2=C1NO2.NNCC=S -> NNC[C@@H]([S-])[C@@]12NNC1=[NH+]O2 | -26.8 ± 2.1 | 5.4 ± 0.9
[S-]CC(Cl)c1ccccc1 -> [Cl-].c1ccc(C2CS2)cc1 | -11.4 ± 0.7 | 3.9 ± 0.7
[S-]CC(Cl)c1ccccc1 -> C1=CC2=CCSC2C=C1.[Cl-] | 5.9 ± 0.7 | 29.6 ± 0.7
[S-]CC(Cl)c1ccccc1 -> C=C(Cl)c1ccccc1.[SH-] | 11.5 ± 0.7 | 38.8 ± 0.7
[S-]CC(Cl)c1ccccc1 -> S/C=C/c1ccccc1.[Cl-] | -8.5 ± 0.7 | 39.5 ± 0.7
[S-]CC(Cl)c1ccccc1 -> SC[C-](Cl)c1ccccc1 | 23.6 ± 0.7 | 45.8 ± 0.7
[S-]CC(Cl)c1ccccc1 -> C1=CC2C=CC1=CCS2.[Cl-] | 48.4 ± 0.7 | 60.5 ± 0.8
CC(Cl)C[S-] -> CC1CS1.[Cl-] | -8.1 ± 0.4 | 7.3 ± 0.3
CC(Cl)C[S-] -> C=CCS.[Cl-] | -1.2 ± 0.3 | 34.6 ± 0.4
CC(Cl)C[S-] -> C[C-](Cl)CS | 45.2 ± 0.4 | 49.7 ± 0.3
CC/C(=C/CC=N)OC -> C/C=C(/OC)[C@@H]1C[C@@H]1N | 10.5 ± 0.6 | 51.8 ± 0.6
CC/C(=C/CC=N)OC -> CCC(=O)[C@@H]1C[C@@H]1NC | -8.2 ± 0.6 | 74.5 ± 0.7
CC/C(=C/CC=N)OC -> CCC(=O)C(C)CC=N | -23.9 ± 0.6 | 76.3 ± 0.7
C=C/C(Cl)=C(/C)C(C)=O -> CC1=C(C)C(Cl)=CCO1 | -1.6 ± 0.6 | 21.6 ± 0.6
C=C/C(Cl)=C(/C)C(C)=O -> CC(=O)C1(C)CC=C1Cl | 6.3 ± 0.6 | 37.1 ± 0.6
C=C/C(Cl)=C(/C)C(C)=O -> CC1=C(C)[C@@]2(Cl)C[C@H]2O1 | 8.7 ± 0.6 | 52.9 ± 0.7
C=C/C(Cl)=C(/C)C(C)=O -> C=C1OCCC(Cl)=C1C | -3.0 ± 0.6 | 68.2 ± 0.6
C=C/C(Cl)=C(/C)C(C)=O -> C=C(C(C)=O)/C(Cl)=C\C | 1.4 ± 0.6 | 68.6 ± 0.6
CCCC1=C(C)N1 -> C=C.C=C1NC1C | 3.2 ± 0.5 | 45.0 ± 0.5
CCCC1=C(C)N1 -> C=C1N=C1C.CC | -0.5 ± 0.5 | 68.0 ± 2.1
CCCC1=C(C)N1 -> CCCC1=NC1C | -30.1 ± 0.5 | 81.5 ± 2.1
NN(O)COO.ON/C=C\Br -> NN(O)COO.[O-]/[NH+]=C/CBr | -0.7 ± 0.8 | 38.0 ± 0.8
NN(O)COO.ON/C=C\Br -> NN(O)COOC(CBr)NO | -19.7 ± 0.8 | 40.5 ± 0.8
C#C[C@@](N)([C@H](C)N)[C@H](N)F -> C=C=C(N)C(N)F.CC=N | 20.4 ± 0.7 | 54.1 ± 0.7
C#C[C@@](N)([C@H](C)N)[C@H](N)F -> C=C=C(N)C(N)F.C=CN | 23.4 ± 0.7 | 55.3 ± 0.7
C#C[C@@](N)([C@H](C)N)[C@H](N)F -> C=C1[C@@](C)(N)[C@@]1(N)[C@H](N)F | 6.2 ± 0.7 | 78.1 ± 2.1
C#C[C@@](N)([C@H](C)N)[C@H](N)F -> C#C.C[C@H](N)C(=N)[C@H](N)F | 25.4 ± 0.7 | 85.0 ± 0.7
O=C=C1N=N1.SCO/C=N\S -> O=C(SCO/C=N\S)C1N=N1 | -58.1 ± 0.8 | 17.4 ± 0.8
O=C=C1N=N1.SCO/C=N\S -> O=C(S/N=C\OCS)C1=NN1 | -34.2 ± 0.8 | 30.2 ± 0.8
O=C=C1N=N1.SCO/C=N\S -> O=C(C1=NN1)/C(=N/S)OCS | -30.6 ± 0.8 | 40.6 ± 1.1
N#COC(=C=S)/N=C(\Br)CF -> O=C=NSC#C/N=C(\Br)CF | -11.9 ± 0.8 | 19.6 ± 0.8
N#COC(=C=S)/N=C(\Br)CF -> O=C=NC(Br)(CF)N=C=C=S | -15.5 ± 2.1 | 30.7 ± 2.2
N#COC(=C=S)/N=C(\Br)CF -> N#COC1=NC(Br)(CF)C1=S | -7.5 ± 0.8 | 34.8 ± 0.8
OB(O)c1ccc[nH]1 -> OB(O)C1=NCC=C1 | 17.7 ± 0.6 | 54.8 ± 0.6
OB(O)c1ccc[nH]1 -> OB(O)C1C=CC=N1 | 18.3 ± 0.6 | 55.5 ± 0.6
OB(O)c1ccc[nH]1 -> O=BO.c1cc[nH]c1 | 34.0 ± 0.6 | 67.7 ± 0.6
OB(O)c1ccc[nH]1 -> N=CC=C=CB(O)O | 45.9 ± 0.6 | 109.3 ± 0.6